Computed reactions, easiest found (gas phase, electronic energies; reactants and products apart; closed-shell steps only)

C=C[C@@H]1N=N[Si@@H](C)[C@H]1O

| product | barrier (kJ/mol) | reaction energy (kJ/mol) |
|---|---|---|
| C=C/C=C/O.C[SiH-][N+]#N | 129 ± 3 | 59 ± 3 |
| C/C=C/N=N\[SiH](C)C=O | 174 ± 3 | 48 ± 3 |
| C[C@H]1[C@H]2[C@H](O)[Si](C)=NN21 | 214 ± 3 | 132 ± 3 |
| C=CC1=C[SiH](C)N=N1.O | 247 ± 3 | 2 ± 3 |
| C[Si@H]1[C@@H](O)[C@@H]2C=CNN21 | 248 ± 3 | -9 ± 3 |
| C[Si@@H]1N=NC2(CC2)[C@@H]1O | 268 ± 3 | 5 ± 3 |

* * *

C=C(C#CS)C(=O)CF

| product | barrier (kJ/mol) | reaction energy (kJ/mol) |
|---|---|---|
| C=C(C#C[S-])C(=[OH+])CF | 142 ± 3 | 113 ± 9 |
| C=C(C=C=S)C(=O)CF | 178 ± 3 | -53 ± 3 |
| FCC1=C2CC2=C(S)O1 | 272 ± 3 | 152 ± 3 |

* * *

CO[C@@H]1N[C@@H]1Cl.FC1=NOCN1

| product | barrier (kJ/mol) | reaction energy (kJ/mol) |
|---|---|---|
| CO[C@H]1[C@@H](Cl)N1[C@]1(F)NCON1 | 152 ± 4 | -89 ± 4 |

* * *

C[C@@H](CF)[C@H]1NP1

| product | barrier (kJ/mol) | reaction energy (kJ/mol) |
|---|---|---|
| CC(/C=[NH+]\[PH-])CF | 135 ± 2 | 47 ± 2 |
| CC(CF)C(=N)P | 226 ± 9 | -12 ± 2 |
| C=C(C)C1NP1.F | 263 ± 2 | 46 ± 2 |
| C/C(=C/PN)CF | 285 ± 2 | -39 ± 2 |

* * *

C#C[C@@]1(Br)OO[C@@H]1C

| product | barrier (kJ/mol) | reaction energy (kJ/mol) |
|---|---|---|
| C#CC(=O)Br.CC=O | 110 ± 9 | -263 ± 2 |

* * *

C=N[C@@H]1[C@H](C)[C@@H]1C

| product | barrier (kJ/mol) | reaction energy (kJ/mol) |
|---|---|---|
| C=CC(C)/C=N/C | 194 ± 2 | -31 ± 2 |
| C[C@@H]1C=NC[C@@H]1C | 203 ± 9 | -114 ± 2 |
| C=N/C(=C\C)CC | 313 ± 9 | -37 ± 2 |

* * *

CC1=NC=C(F)N(C)S1

| product | barrier (kJ/mol) | reaction energy (kJ/mol) |
|---|---|---|
| C/N=C(F)\C=N/C(C)=S | 163 ± 3 | 17 ± 3 |
| C=C=N/C=C(/F)N(C)S | 248 ± 3 | 154 ± 3 |
| C[C@@H]1N=C[C@@]2(F)CN2S1 | 277 ± 3 | 66 ± 3 |
| C=C1N=CC(F)N(C)S1 | 277 ± 3 | 36 ± 3 |
| C=C1NC=C(F)N(C)S1 | 282 ± 3 | 46 ± 3 |
| C=N/C(F)=C\NC(C)=S | 305 ± 3 | -25 ± 3 |
| C=C/N=C\C(F)=[N+](\C)[S-] | 318 ± 3 | 132 ± 3 |

* * *

CCC(O)(Cl)C(C)(C)C(N)=S

| product | barrier (kJ/mol) | reaction energy (kJ/mol) |
|---|---|---|
| CCC(=O)C(C)(C)C(N)=S.Cl | 110 ± 3 | 34 ± 3 |
| CC(C)C(N)=S.CCC(=O)Cl | 368 ± 3 | 34 ± 3 |
| CC.CC(C)(C(=O)Cl)C(N)=S | 371 ± 3 | 49 ± 3 |

* * *

CC1(C)CC=NOC1=N

| product | barrier (kJ/mol) | reaction energy (kJ/mol) |
|---|---|---|
| CC(C)(C#N)C/C=N\O | 244 ± 3 | -1 ± 3 |
| C=CN=O.CC(C)=C=N | 332 ± 3 | 273 ± 3 |

* * *

CCC/C(CC)=C(/C)NOC

| product | barrier (kJ/mol) | reaction energy (kJ/mol) |
|---|---|---|
| C=C(CC)/C(C)=N/OC.CC | 274 ± 3 | 20 ± 3 |
| C.C=C(CCC)C(=C)NOC | 326 ± 9 | 74 ± 3 |

* * *

OCC1=C(Cl)OC(S)C(F)=N1

| product | barrier (kJ/mol) | reaction energy (kJ/mol) |
|---|---|---|
| O=C(Cl)C(CO)/N=C(/F)C=S | 142 ± 3 | -8 ± 3 |
| O=C(Cl)/C(CO)=N\C(F)=C/S | 153 ± 3 | 3 ± 3 |
| OCC1=N[C@@]2(F)S[C@H]2O[C@@H]1Cl | 161 ± 3 | 23 ± 3 |
| OCC1=NC(F)=COC1(S)Cl | 191 ± 3 | 22 ± 3 |
| OCC(/N=C(/F)C=S)=C(/O)Cl | 204 ± 3 | 40 ± 3 |
| O=C(Cl)/C(CO)=N\C(F)C=S | 220 ± 9 | 21 ± 3 |

* * *

O[C@@]12C[C@@H]1CNS2

| product | barrier (kJ/mol) | reaction energy (kJ/mol) |
|---|---|---|
| CC1CNSC1=O | 217 ± 9 | -133 ± 2 |
| O=C1CC1CNS | 235 ± 2 | 77 ± 2 |
| OC1=CCNSC1 | 256 ± 9 | -57 ± 2 |
| O=C1CCCNS1 | 302 ± 2 | -120 ± 2 |
| C1=C2SNCC12.O | 362 ± 2 | 202 ± 2 |
| C1NSC2=C1C2.O | 363 ± 2 | 210 ± 2 |